Substituent effects on [R]C1CS1 with hydroxide (hydrogen transfer between molecules), computed (gas phase, no zero-point energy; relative to the pair in contact; products in contact; lowest routes found; ±0.5 kcal/mol)

R = tert-butyl: CC(C)(C)C1CS1.[OH-] → CC(C)(C)C1[CH-]S1.O

R,barrier relative to R = H / kcal/mol,reaction energy / kcal/mol
allyl,-1,1
H,0,3
oxiranyl,2,3
tert-butyl,3,5
cyclopropyl,3,6
benzyl,5,6
(R = H: 5 kcal/mol)